Loss of acetic acid, calculated (gas phase, electronic energies; ±0.5 kcal/mol)

(barrier; kcal/mol)
CC(=O)OC(C)(O)C=O | CC(=O)C=O.CC(=O)O | 20
CC(N=O)C(C)(O)O | C/C=N/O.CC(=O)O | 25
CC(N=O)C(C)(O)O | C/C=N\O.CC(=O)O | 27
CC(N)(O)O[SiH3] | CC(=O)O.N[SiH3] | 29
CC(=O)OC(C)(O)C=O | C=C(O)C=O.CC(=O)O | 48